Easiest reactions found, calculated (electronic energies, gas phase; relative to separate molecules; products apart, ions in contact; closed-shell steps only; from a machine-learned potential)

Reactions of C=CCPC.CC/C(Cl)=C/F
- C/C=C(\Cl)C(F)CCCPC: ΔE = -28.0 ± 0.8 kcal/mol, activation energy 33.4 ± 0.8 kcal/mol  (addition)
- CCC(Cl)(CF)C/C=C/PC: ΔE = -27.9 ± 0.8 kcal/mol, activation energy 40.6 ± 0.8 kcal/mol  (addition)

* * *

Reactions of SC=C=C1CO1.SP1COC1
- OCC#CC=S.SP1COC1: ΔE = -21.4 ± 0.8 kcal/mol, activation energy 21.7 ± 0.8 kcal/mol
- S/C=C1\COCP(S)C12CO2: ΔE = -69.0 ± 0.8 kcal/mol, activation energy 44.7 ± 0.8 kcal/mol
- COC#CC=[SH+].[S-]P1COC1: ΔE = +17.2 ± 2.1 kcal/mol, activation energy 51.7 ± 0.8 kcal/mol
- C=PS.S/C=C1/COC12CO2: ΔE = -28.0 ± 0.8 kcal/mol, activation energy 54.9 ± 0.8 kcal/mol

* * *

Reactions of CC(CPN)SO
- CC1CP(N)OS1.[H][H]: ΔE = -3.0 ± 0.5 kcal/mol, activation energy 57.5 ± 0.5 kcal/mol  (loss of hydrogen)
- CC(=S)CPN.O: ΔE = -2.9 ± 0.5 kcal/mol, activation energy 59.5 ± 0.5 kcal/mol  (loss of water)
- CC(C)SOPN: ΔE = -14.4 ± 0.5 kcal/mol, activation energy 65.4 ± 0.5 kcal/mol
- CSC(O)CPN: ΔE = -7.4 ± 0.5 kcal/mol, activation energy 85.3 ± 0.5 kcal/mol
- CC(C)SO.N=P: ΔE = +31.9 ± 0.5 kcal/mol, activation energy 88.9 ± 0.5 kcal/mol

* * *

Reactions of CCC(C)(CCl)C(=O)C(C)=S
- C=C(CC)CCl.CC(S)=C=O: ΔE = +30.1 ± 0.8 kcal/mol, activation energy 52.5 ± 0.8 kcal/mol
- CC[C@@]1(C)C(=O)[C@H](C)S[C@H]1Cl: ΔE = -17.7 ± 0.8 kcal/mol, activation energy 57.1 ± 2.1 kcal/mol
- C=C.CC(=S)/C(O)=C(\C)CCl: ΔE = +29.9 ± 0.8 kcal/mol, activation energy 57.9 ± 0.8 kcal/mol  (loss of ethylene)
- C/C(S)=C1/OCCC1(C)CCl: ΔE = +0.9 ± 0.8 kcal/mol, activation energy 68.4 ± 2.1 kcal/mol

* * *

Reactions of OC1=C=CC(Cl)OC1
- O=C1C=CC(Cl)OC1: ΔE = -50.4 ± 0.6 kcal/mol, activation energy 27.4 ± 0.6 kcal/mol  ([1,3] hydrogen shift)
- C#CC(=C)O.O=CCl: ΔE = -3.2 ± 0.6 kcal/mol, activation energy 28.1 ± 0.6 kcal/mol  (retro-[4+2] cycloaddition)
- C=O.OC#C/C=C/Cl: ΔE = +17.9 ± 0.6 kcal/mol, activation energy 41.0 ± 0.6 kcal/mol  (retro-[4+2] cycloaddition)
- Cl.OC1=C=C=COC1: ΔE = +47.6 ± 0.6 kcal/mol, activation energy 51.2 ± 0.6 kcal/mol  (loss of hydrogen chloride)

* * *

Reactions of N1=NON1
- N#[NH+].[N-]=O: ΔE = -18.8 ± 2.0 kcal/mol, activation energy 24.7 ± 0.3 kcal/mol  (retro-[2+2] cycloaddition)
- N#N.N=O: ΔE = -70.4 ± 0.3 kcal/mol, activation energy 29.4 ± 2.0 kcal/mol  (retro-[2+2] cycloaddition)
- N1=[NH+][N-]O1: ΔE = +8.5 ± 0.3 kcal/mol, activation energy 46.6 ± 0.3 kcal/mol  ([1,2] hydrogen shift)

* * *

Reactions of C=C(O)C(C)/C=C(\N)CO
- C[C@@H]1[C@H](C(=N)CO)[C@@]1(C)O: ΔE = +7.5 ± 0.7 kcal/mol, activation energy 39.9 ± 0.7 kcal/mol
- C[C@@H]1[C@@H](C(=N)CO)C[C@@H]1O: ΔE = +4.3 ± 0.7 kcal/mol, activation energy 64.3 ± 2.1 kcal/mol
- C/C(O)=C(/C)CC(=N)CO: ΔE = -4.9 ± 0.7 kcal/mol, activation energy 67.3 ± 0.7 kcal/mol
- C=C(O)/C(C)=C\C(=N)CO.[H][H]: ΔE = +31.3 ± 0.7 kcal/mol, activation energy 67.5 ± 0.7 kcal/mol  (loss of hydrogen)
- C.C=C(O)/C=C\C(=N)CO: ΔE = +12.5 ± 0.7 kcal/mol, activation energy 79.7 ± 0.7 kcal/mol  (loss of methane)
- C=C(O)C(C)/C=C\N.C=O: ΔE = +24.6 ± 0.7 kcal/mol, activation energy 110.7 ± 0.7 kcal/mol  (loss of formaldehyde)

* * *

Reactions of BrON1C=N1.C[C@@H]1C(=N)[C@H]1F
- CC1=C(N[C@@H]2NN2OBr)[C@H]1F: ΔE = -31.0 ± 0.8 kcal/mol, activation energy 31.9 ± 0.9 kcal/mol  (addition)

* * *

Reactions of C=CNN.FC1CCON1
- C/C=N/N.FC1CCON1: ΔE = -9.0 ± 0.7 kcal/mol, activation energy 32.4 ± 0.7 kcal/mol
- CC(/N=C(\F)CCO)NN: ΔE = -54.4 ± 0.7 kcal/mol, activation energy 59.0 ± 0.7 kcal/mol

* * *

Reactions of CC[C@@H]1C[C@](N)([C@@H](C)N)O1
- C=C(N)C(C)N.CCC=O: ΔE = +10.9 ± 0.7 kcal/mol, activation energy 38.9 ± 0.7 kcal/mol  (retro-[2+2] cycloaddition)
- C=CCC.CC(N)C(N)=O: ΔE = -5.2 ± 0.7 kcal/mol, activation energy 54.2 ± 0.7 kcal/mol  (retro-[2+2] cycloaddition)
- C=C.C[C@@H](N)[C@@]1(N)CCO1: ΔE = +28.8 ± 0.7 kcal/mol, activation energy 95.0 ± 2.1 kcal/mol  (loss of ethylene)
- CCC1CC(=N)O1.CCN: ΔE = +15.8 ± 0.7 kcal/mol, activation energy 106.1 ± 0.7 kcal/mol

* * *

Reactions of CC(=O)[C@@H]1C[C@@H]1C(Cl)=C=S
- CC1=CCC=C(Cl)C(=S)O1: ΔE = -12.7 ± 0.7 kcal/mol, activation energy 20.6 ± 0.7 kcal/mol  ([3,3] sigmatropic shift)
- C/C(O)=C1\CC1C(Cl)=C=S: ΔE = +20.7 ± 0.7 kcal/mol, activation energy 70.2 ± 0.7 kcal/mol  ([1,3] hydrogen shift)
- C=C(O)[C@@H]1C[C@@H]1C(Cl)=C=S: ΔE = +13.5 ± 0.7 kcal/mol, activation energy 70.7 ± 0.7 kcal/mol  ([1,3] hydrogen shift)

* * *

Reactions of C=C(CC)C(C)(F)NC
- C=C(CC)/C(C)=N/C.F: ΔE = +11.8 ± 0.6 kcal/mol, activation energy 36.2 ± 0.6 kcal/mol  (loss of hydrogen fluoride)
- C=N.CC/C(C)=C(/C)F: ΔE = +22.2 ± 0.6 kcal/mol, activation energy 63.2 ± 0.6 kcal/mol
- C=C(F)C(=C)CC.CN: ΔE = +24.5 ± 0.6 kcal/mol, activation energy 76.0 ± 0.6 kcal/mol  (loss of methylamine)
- CC[C@@H]1CCN[C@@]1(C)F: ΔE = -18.0 ± 0.6 kcal/mol, activation energy 108.9 ± 0.8 kcal/mol